Computed reactions, easiest found (gas phase, no zero-point energy; reactants and products apart; closed-shell steps only; from a machine-learned potential)

reactant: C=CCO/C=C\C(C)(C)C
product: C=CCC(C=O)C(C)(C)C
reaction energy: -18 ± 1 kcal/mol
barrier: 36 ± 1 kcal/mol


reactant: C[C@@H]1C=N[C@H]1O.Cl/C=C1/CN1
product: C[C@@H]1[C@H]([C@@H](Cl)C2=NC2)N[C@H]1O
reaction energy: -30 ± 1 kcal/mol
barrier: 17 ± 1 kcal/mol


reactant: C=CCC(N)N(O)CC
product: CCN1O[C@@H](C)C[C@H]1N
reaction energy: -11 ± 1 kcal/mol
barrier: 55 ± 1 kcal/mol

reactant: C=CCC(N)N(O)CC
product: C=CCC(N)/N=C/C.O
reaction energy: -24 ± 1 kcal/mol
barrier: 60 ± 1 kcal/mol

reactant: C=CCC(N)N(O)CC
product: C=CC/C(N)=N/CC.O
reaction energy: -34 ± 1 kcal/mol
barrier: 63 ± 1 kcal/mol

reactant: C=CCC(N)N(O)CC
product: C=CC/C(N)=N\CC.O
reaction energy: -31 ± 1 kcal/mol
barrier: 64 ± 1 kcal/mol

reactant: C=CCC(N)N(O)CC
product: C=C/C=C/N(O)CC.N
reaction energy: +12 ± 1 kcal/mol
barrier: 73 ± 1 kcal/mol


reactant: C#CC(CC)/C(=C\CO)OC
product: C=C1[C@@H](CC)[C@@]1(/C=C/O)OC
reaction energy: +2 ± 1 kcal/mol
barrier: 49 ± 1 kcal/mol

reactant: C#CC(CC)/C(=C\CO)OC
product: C=C.C=C=C/C(=C\CO)OC
reaction energy: +23 ± 1 kcal/mol
barrier: 57 ± 1 kcal/mol

reactant: C#CC(CC)/C(=C\CO)OC
product: C#CC(CC)C(=C)OC.C=O
reaction energy: +16 ± 1 kcal/mol
barrier: 70 ± 1 kcal/mol


reactant: C=C(CO/C=C\c1cccs1)B(O)O
product: C=C(CC(C=O)c1cccs1)B(O)O
reaction energy: -9 ± 1 kcal/mol
barrier: 36 ± 1 kcal/mol

reactant: C=C(CO/C=C\c1cccs1)B(O)O
product: O[B-](O)=C1COC(/C=C2/C=CC=[S+]2)C1
reaction energy: +36 ± 2 kcal/mol
barrier: 40 ± 1 kcal/mol


reactant: C=COCC(=C)OC
product: C=C(CCC=O)OC
reaction energy: -19 ± 1 kcal/mol
barrier: 35 ± 1 kcal/mol

reactant: C=COCC(=C)OC
product: C=C(C)OC.C=C=O
reaction energy: +2 ± 1 kcal/mol
barrier: 54 ± 1 kcal/mol

reactant: C=COCC(=C)OC
product: C=C([CH-]/[O+]=C\C)OC
reaction energy: +40 ± 1 kcal/mol
barrier: 57 ± 1 kcal/mol

reactant: C=COCC(=C)OC
product: COC1=COC(C)C1
reaction energy: -16 ± 1 kcal/mol
barrier: 64 ± 2 kcal/mol

reactant: C=COCC(=C)OC
product: C#CCOC=C.CO
reaction energy: +37 ± 1 kcal/mol
barrier: 85 ± 1 kcal/mol

reactant: C=COCC(=C)OC
product: C=C=COC=C.CO
reaction energy: +37 ± 1 kcal/mol
barrier: 87 ± 1 kcal/mol

reactant: C=COCC(=C)OC
product: COC1=CC(C)OC1
reaction energy: -17 ± 1 kcal/mol
barrier: 88 ± 1 kcal/mol


reactant: C=COCC(=C)CCl
product: C=C(CCl)CCC=O
reaction energy: -17 ± 1 kcal/mol
barrier: 32 ± 1 kcal/mol

reactant: C=COCC(=C)CCl
product: C=C(C)CCl.C=C=O
reaction energy: +3 ± 1 kcal/mol
barrier: 52 ± 1 kcal/mol

reactant: C=COCC(=C)CCl
product: C#C.C=C(CO)CCl
reaction energy: +34 ± 1 kcal/mol
barrier: 81 ± 1 kcal/mol

reactant: C=COCC(=C)CCl
product: C=C1CO[C@@H](C)[C@H]1Cl
reaction energy: -17 ± 1 kcal/mol
barrier: 83 ± 1 kcal/mol


reactant: C=C1[C@@H](C)NC[C@@H]1[C@H](C)N
product: C=C(C(C)=N)[C@H](C)[C@H](C)N
reaction energy: +2 ± 1 kcal/mol
barrier: 88 ± 2 kcal/mol

reactant: C=C1[C@@H](C)NC[C@@H]1[C@H](C)N
product: C[C@H](N)[C@H]1CN2[C@H](C)[C@]12C
reaction energy: +29 ± 1 kcal/mol
barrier: 93 ± 1 kcal/mol


reactant: CCSC(=O)/N=C(\C)CO
product: CC(CO)N=C=O.CC=S
reaction energy: +20 ± 1 kcal/mol
barrier: 45 ± 1 kcal/mol

reactant: CCSC(=O)/N=C(\C)CO
product: C=C(CO)N=C=O.CCS
reaction energy: +21 ± 1 kcal/mol
barrier: 48 ± 1 kcal/mol

reactant: CCSC(=O)/N=C(\C)CO
product: C/C(CO)=N\C(O)=S.C=C
reaction energy: +32 ± 1 kcal/mol
barrier: 56 ± 1 kcal/mol

reactant: CCSC(=O)/N=C(\C)CO
product: C/C=N\C(=O)SCC.C=O
reaction energy: +25 ± 1 kcal/mol
barrier: 105 ± 1 kcal/mol


reactant: C=N/C(N)=C\OC(=O)CC
product: CCC(=O)OC1CN=C1N
reaction energy: -9 ± 1 kcal/mol
barrier: 38 ± 1 kcal/mol

reactant: C=N/C(N)=C\OC(=O)CC
product: CCC(=O)C/N=C(/N)C=O
reaction energy: -8 ± 1 kcal/mol
barrier: 54 ± 1 kcal/mol

reactant: C=N/C(N)=C\OC(=O)CC
product: C=NC(=N)COC(=O)CC
reaction energy: -8 ± 1 kcal/mol
barrier: 56 ± 1 kcal/mol

reactant: C=N/C(N)=C\OC(=O)CC
product: C=NC(=N)[C@@H]1O[C@]1(O)CC
reaction energy: +21 ± 1 kcal/mol
barrier: 75 ± 1 kcal/mol


reactant: O=COPCF.S=C=NC1CO1
product: O=COP(CF)N(C=S)C1CO1
reaction energy: -23 ± 1 kcal/mol
barrier: 48 ± 1 kcal/mol

reactant: O=COPCF.S=C=NC1CO1
product: FCPOCOC(=S)/N=C1\CO1
reaction energy: +16 ± 1 kcal/mol
barrier: 59 ± 1 kcal/mol

reactant: O=COPCF.S=C=NC1CO1
product: OC(OPCF)C(=S)/N=C1\CO1
reaction energy: +11 ± 1 kcal/mol
barrier: 65 ± 1 kcal/mol


reactant: C=COCC(=C)NC(C)=O
product: C=C(CCC=O)NC(C)=O
reaction energy: -19 ± 1 kcal/mol
barrier: 33 ± 1 kcal/mol

reactant: C=COCC(=C)NC(C)=O
product: C=C(C)NC(C)=O.C=C=O
reaction energy: +4 ± 1 kcal/mol
barrier: 53 ± 1 kcal/mol

reactant: C=COCC(=C)NC(C)=O
product: CC(=O)/N=C1\COC(C)C1
reaction energy: -13 ± 1 kcal/mol
barrier: 55 ± 1 kcal/mol

reactant: C=COCC(=C)NC(C)=O
product: CC(=O)/N=C1/COC(C)C1
reaction energy: -13 ± 1 kcal/mol
barrier: 58 ± 1 kcal/mol

reactant: C=COCC(=C)NC(C)=O
product: C=C=O.C=COCC(C)=N
reaction energy: +36 ± 1 kcal/mol
barrier: 70 ± 1 kcal/mol

reactant: C=COCC(=C)NC(C)=O
product: C.C=COCC(=C)N=C=O
reaction energy: +15 ± 1 kcal/mol
barrier: 88 ± 1 kcal/mol

reactant: C=COCC(=C)NC(C)=O
product: C=CO/C=C1\COC(C)N1
reaction energy: +22 ± 1 kcal/mol
barrier: 92 ± 1 kcal/mol